Computed reactions, easiest found (gas phase, electronic energies; reactants and products apart; from a machine-learned potential)

reaction, reaction energy, barrier (kcal/mol)
O=C1CNC1Cl.OC1=C(Cl)OC1 >> O=C1CO[C@]1(Cl)O[C@@H]1CN[C@@H]1Cl  -30.8 ± 0.8  34.1 ± 0.9
O=C1CNC1Cl.OC1=C(Cl)OC1 >> O[C@]1(OC2=C(Cl)OC2)CN[C@H]1Cl  -10.9 ± 0.9  36.8 ± 0.8
O=C1CNC1Cl.OC1=C(Cl)OC1 >> OC1=CO[C@]1(Cl)O[C@@H]1CN[C@H]1Cl  -10.9 ± 0.8  46.0 ± 0.9
O=C1CNC1Cl.OC1=C(Cl)OC1 >> CNC(Cl)C(=O)OC1=C(Cl)OC1  -37.1 ± 0.8  51.4 ± 0.8
CCCNC(=N)C(C)=O >> CCC/N=C(/N)C(C)=O  7.6 ± 0.6  52.6 ± 0.6
CCCNC(=N)C(C)=O >> CCC/N=C1\NC1(C)O  40.7 ± 0.6  53.5 ± 0.6
CCCNC(=N)C(C)=O >> C=CC.CC(=O)C(=N)N  19.5 ± 0.6  62.2 ± 0.6
CCCNC(=N)C(C)=O >> C=C(O)C(=N)NCCC  13.3 ± 0.6  72.3 ± 0.6
CCCNC(=N)C(C)=O >> C=NC(=N)C(C)=O.CC  30.9 ± 0.6  109.0 ± 0.7
CN(CS)SN.PC1=CCN=C1 >> CN(CS)SNC1NCC=C1P  -10.4 ± 0.9  42.4 ± 0.9
FC1=CCNC1F >> F.FC1=CCN=C1  5.9 ± 0.5  37.2 ± 0.5
FC1=CCNC1F >> F.Fc1cc[nH]c1  -6.5 ± 0.5  42.1 ± 0.5
FC1=CCNC1F >> FC1(F)C=CCN1  -12.8 ± 0.5  84.8 ± 0.5
FC1=CCNC1F >> F/C=C/C/N=C/F  12.5 ± 0.5  92.2 ± 0.6
FC1=CCNC1F >> F[C@H]1N2CC[C@@]12F  32.1 ± 0.5  97.5 ± 2.1